Computed activation energies (electronic energies, gas phase; relative to separate molecules; closed-shell steps only; ±0.6 kcal/mol)

product, barrier (kcal/mol)

# CN1CC1(O)CN
[CH2-]/[N+](C)=C(/O)CN	40.1
CNCC(=O)CN	40.3
CNC/C(O)=C/N	62.0
CN(C)C(=O)CN	71.0
CN.CN1CC1=O	103.6

# CC(CCO)CNS
C=CC(C)CNS.O	72.5
C=O.CC(C)CNS	92.8

# N#CC(N)C(=O)CN
N=CC(=O)CN.[C-]#[NH+]	60.8
N=C1NCC(=O)C1N	66.5
N#C/C(N)=C(/O)CN	68.4
N#CC=N.NCC=O	108.8

# C=C=C1BCS1.Cl[C@]12OC[C@H]1S2
C=C=C1SC[BH-]1C1COC(Cl)=[S+]1	14.9